Computed activation energies (gas phase, no zero-point energy; closed-shell steps only; machine-learned potential)

reaction, barrier (kJ/mol)
C=NC(C)(O)CC(N)N -> C=N.CC(=O)CC(N)N | 186 ± 3
C=NC(C)(O)CC(N)N -> C=NC(C)(O)CC=N.N | 210 ± 3
C=NC(C)(O)CC(N)N -> C=NC(C)(O)/C=C/N.N | 301 ± 3
C=NC(C)(O)CC(N)N -> C.C=NC(=O)CC(N)N | 365 ± 3
C=NC(C)(O)CC(N)N -> C=NC(C)=O.CC(N)N | 366 ± 3
C=C(C)C(F)(F)CSC -> C=C(C)/C(F)=C/SC.F | 261 ± 3
C=C(C)C(F)(F)CSC -> C=C(C)C(F)(CF)SC | 289 ± 3
C=C(C)C(F)(F)CSC -> CSC[C@@]1(F)C[C@]1(C)F | 326 ± 9
C=C(C)C(F)(F)CSC -> CC1(C)CSCC1(F)F | 338 ± 9
C=C(C)C(F)(F)CSC -> CC1CCSCC1(F)F | 387 ± 3
C/C(O)=C(/C)C(=S)C1OCO1 -> CC1=C(C2OCO2)SC1(C)O | 88 ± 3
C/C(O)=C(/C)C(=S)C1OCO1 -> C/C(O)=C(/C)C(=S)C=O.C=O | 182 ± 3
C/C(O)=C(/C)C(=S)C1OCO1 -> C1OCO1.C=C(O)C(C)=C=S | 329 ± 3
N[C@@H]1N[C@@H]1C(=O)F -> N/C=[NH+]/C=C(\[O-])F | 71 ± 2
N[C@@H]1N[C@@H]1C(=O)F -> N/C=[NH+]\C=C(\[O-])F | 136 ± 2
N[C@@H]1N[C@@H]1C(=O)F -> O[C@@]1(F)N[C@@H]2N[C@@H]21 | 267 ± 2
N[C@@H]1N[C@@H]1C(=O)F -> N=CN/C=C(/O)F | 270 ± 2
N[C@@H]1N[C@@H]1C(=O)F -> N=CC(N)C(=O)F | 271 ± 2
N[C@@H]1N[C@@H]1C(=O)F -> F.NC1NC1=C=O | 280 ± 2